Computed reactions, easiest found (gas phase, no zero-point energy; relative to separate molecules; products apart, ions in contact; closed-shell steps only; machine-learned potential)

product, barrier, reaction energy (kcal/mol)

C=C(C)CC(C)([O-])O
C=C([CH2-])CC(C)(O)O	16.8 ± 0.3	11.3 ± 0.3
[CH2-]/C(C)=C/C(C)(O)O	41.8 ± 0.3	20.4 ± 0.3
C=C(C)CC([CH2-])(O)O	47.9 ± 0.3	32.8 ± 0.3
CC(N)CCC(C)(S)S
CC(=S)CCC(C)N.S	45.9 ± 0.7	14.1 ± 0.6
C/C=C/CC(C)(S)S.N	69.9 ± 0.7	14.2 ± 0.6
C=CCCC(C)(S)S.N	73.1 ± 0.6	17.3 ± 0.6
CC(=S)S.CCC(C)N	77.0 ± 0.6	13.6 ± 0.6
C.CC(N)CCC(=S)S	81.7 ± 0.6	10.3 ± 0.6
CC=N.CCC(C)(S)S	103.2 ± 0.6	17.9 ± 0.6
N=C/C=C/ON.ONC(=S)Cl
NO/C=C/C=[NH2+].O/N=C(\[S-])Cl	-9.5 ± 0.8	-11.5 ± 0.8
NO[C@@H]1C=CN[C@@](Cl)(NO)S1	17.6 ± 0.8	-20.5 ± 0.8
N=CCC(ON)S/C(Cl)=N\O	23.3 ± 0.8	-10.8 ± 0.8
N=C/C=C/ONC(S)(Cl)NO	28.9 ± 0.9	-5.8 ± 0.8
CP(C)(=O)c1cccc(CN)c1
C=P(C)(O)c1cccc(CN)c1	58.0 ± 0.8	36.6 ± 0.8
C=N.CP(C)(=O)c1ccccc1	106.6 ± 0.9	23.3 ± 0.8
CN1[C@@H](S)[C@@H]1ON
CNC(C=S)ON	32.5 ± 0.5	-13.9 ± 0.5
CN(N)C(S)C=O	44.4 ± 2.1	-36.4 ± 0.5
C/[N+](=C/S)[CH-]ON	45.7 ± 0.5	22.2 ± 0.5
C/N=C\C(S)ON	47.5 ± 0.6	-13.3 ± 0.5
C=NC(S)CON	53.6 ± 0.5	-12.4 ± 0.5
CN1C(=O)C1S.N	74.2 ± 0.5	-32.7 ± 0.5
CC([O-])(O)C[N+](=O)[O-]
C=[N+]([O-])[O-].CC(=O)O	8.9 ± 0.6	-2.0 ± 0.6
CC1(O)CO1.O=N[O-]	24.2 ± 0.6	3.9 ± 0.6
CC(=O)CO.O=N[O-]	26.6 ± 0.6	-12.1 ± 0.6
CC(O)(O)C=[N+]([O-])[O-]	33.2 ± 0.6	-8.8 ± 0.6